Addition, calculated barrier and reaction energy (electronic energies, gas phase; relative to separate molecules; from a machine-learned potential)

barrier, reaction energy in kcal/mol
C=COC.N#CCCC(=O)O | COC(C)OC(=O)CCC#N | 21.2 ± 0.8 | -19.4 ± 0.8
C=P.CC#N | C=P/N=C/C | 52.7 ± 0.4 | -11.9 ± 0.4
N#CCCCl.c1cc[nH]c1 | ClCC=C=NC1CC=CN1 | 49.8 ± 0.7 | 26.2 ± 0.7
C1=CCC=C1.COCC#N | CO[C@@H](C#N)[C@@H]1C=CCC1 | 47.2 ± 2.1 | -22.8 ± 0.7
C=CC(=C)OC.N#CCc1ccc(F)cc1 | C=C(CCN=C=Cc1ccc(F)cc1)OC | 43.9 ± 1.1 | 4.7 ± 1.1
N#CCc1cccs1.O=CO | N=C(Cc1cccs1)OC=O | 22.3 ± 0.8 | -1.6 ± 0.8
C=CO.N#CCCN | CC(O)NCCC#N | 51.2 ± 0.6 | -23.4 ± 0.6
C=CO.N#CCCC#N | CC(O)N=C=CCC#N | 43.0 ± 0.7 | 3.7 ± 0.6
N.N#CCB(O)O | N=C(N)CB(O)O | 51.3 ± 0.5 | -12.5 ± 0.5
C=CO.CSCC#N | CSC=C=NCCO | 50.0 ± 0.6 | 7.4 ± 0.6